[1,3] shift of a group: 6 computed examples (gas phase, electronic energies; closed-shell steps only; from a machine-learned potential)

barrier, reaction energy in kcal/mol
- N/C(Br)=C1\C(O)COC1(F)F → N[C@@](F)(Br)C1=C(F)OC[C@@H]1O: 56.6 ± 0.8, 9.3 ± 0.8
- C=C(O)SC=O → C=C(O)OC=S: 52.2 ± 0.4, 10.1 ± 0.4
- C#C[C@@H]1O[C@@H]1N → NC1C=C=CO1: 65.0 ± 0.4, 17.7 ± 0.4
- CC#CN(NCC)PCC → CCNN=C=C(C)PCC: 65.0 ± 2.1, -13.0 ± 0.7
- C=C(C)[C@H]1[C@@H]2CC[C@H]1N2 → CC1=C[C@@H]2CC[C@H](C1)N2: 45.5 ± 2.1, -33.0 ± 0.6
- CC(=O)[NH2+]C1CO1 → CC(=[NH2+])OC1CO1: 31.2 ± 0.5, -15.2 ± 0.5